Calculated reactions, lowest barriers found (gas phase, electronic energies; relative to the pair in contact; products in contact)

From COS(=O)(=O)OC[SiH3].C[S-]
1. CSC.O=S(=O)([O-])OC[SiH3]; activation energy 14 ± 3 kJ/mol; ΔE -213 ± 3 kJ/mol  (substitution at carbon)
2. COSC.O=S([O-])OC[SiH3]; activation energy 181 ± 3 kJ/mol; ΔE -41 ± 3 kJ/mol  (substitution at oxygen)
3. C=O.CS.O=S([O-])OC[SiH3]; activation energy 193 ± 3 kJ/mol; ΔE -57 ± 3 kJ/mol  (loss of formaldehyde)

---

From COS(=O)(=O)OCC1CO1.C[O-]
1. COCC1CO1.COS(=O)(=O)[O-]; activation energy 45 ± 4 kJ/mol; ΔE -210 ± 4 kJ/mol  (substitution at carbon)
2. CO.COS(=O)(=O)O/C=C/C[O-]; activation energy 47 ± 4 kJ/mol; ΔE -30 ± 4 kJ/mol
3. COC(C[O-])COS(=O)(=O)OC; activation energy 55 ± 4 kJ/mol; ΔE -99 ± 4 kJ/mol
4. CO.COS(=O)(=O)OC[C-]1CO1; activation energy 62 ± 4 kJ/mol; ΔE 43 ± 4 kJ/mol  (hydrogen transfer between molecules)
5. C=CC=O.CO.COS(=O)(=O)[O-]; activation energy 196 ± 9 kJ/mol; ΔE -302 ± 4 kJ/mol  (loss of methanol)